Easiest calculated reactions found for NC1CO1, by partner (electronic energies, gas phase; relative to the pair in contact; products in contact; ±0.4 kcal/mol)

| partner | products | barrier (kcal/mol) | reaction energy (kcal/mol) |
|---|---|---|---|
| ammonium | N.[NH2+]=CCO | 0.4 | -9.9 |
| methaniminium | C=N.[NH2+]=CCO | 0.8 | -7.5 |
| azide ion | [N-]=[N+]=NCC(N)[O-] | 20.9 | 2.7 |
| borohydride | B.CC(N)[O-] | 21.2 | 1.7 |
| bromide | NC([O-])CBr | 24.2 | 20.6 |